Calculated reactions, lowest barriers found (gas phase, no zero-point energy; products apart; closed-shell steps only)

C#CC(=O)CC(=N)OC
* C=C(NC=C=C=O)OC, Ea = 42 ± 1 kcal/mol, ΔE = 3 ± 1 kcal/mol
* C#CC(=O)/C=C(\N)OC, Ea = 75 ± 1 kcal/mol, ΔE = -6 ± 1 kcal/mol
* COC1=NC=CC(=O)C1, Ea = 77 ± 2 kcal/mol, ΔE = -40 ± 1 kcal/mol
* C=C1C(=O)C1C(=N)OC, Ea = 78 ± 2 kcal/mol, ΔE = 16 ± 1 kcal/mol
* C=C1N=C(OC)CC1=O, Ea = 80 ± 2 kcal/mol, ΔE = -37 ± 1 kcal/mol
* N=C1CC(O)=C=CCO1, Ea = 96 ± 1 kcal/mol, ΔE = 7 ± 1 kcal/mol


OC1=C=CC=C(Cl)C1
* O=C1C=CC=C(Cl)C1, Ea = 18 ± 1 kcal/mol, ΔE = -54 ± 1 kcal/mol
* Oc1cccc(Cl)c1, Ea = 32 ± 1 kcal/mol, ΔE = -71 ± 1 kcal/mol
* C=C(Cl)/C=C\C#CO, Ea = 35 ± 1 kcal/mol, ΔE = 6 ± 1 kcal/mol
* OC1(Cl)C=CC#CC1, Ea = 80 ± 1 kcal/mol, ΔE = 19 ± 1 kcal/mol


C/C=C\N
* C=CC=N.[H][H], Ea = 66 ± 1 kcal/mol, ΔE = 33 ± 1 kcal/mol
* CCC=N, Ea = 71 ± 1 kcal/mol, ΔE = -2 ± 1 kcal/mol